Calculated relative energies of isomers, kcal/mol (gas phase, electronic energies; best shapes found; from a machine-learned potential, ±0.6 kcal/mol)

| isomer | energy |
|---|---|
| C=C(C(C)=O)/C(N)=C/C | 0.0 |
| C=C1C(=N)[C@@H](C)[C@@]1(C)O | 15.3 |
| CC(=O)[C@@]1(C)C(=N)[C@@H]1C | 17.9 |